Computed reactions, easiest found (gas phase, no zero-point energy; products apart; closed-shell steps only)

product, barrier, reaction energy (kJ/mol)

From CCC(S)(C=O)C=C(C)C
C=C(C)[C@@H]1[C@H](O)[C@@]1(S)CC	168 ± 3	67 ± 3
C=C.CC(C)=C/C(S)=C\O	238 ± 3	123 ± 3
C=O.CCC(=S)C=C(C)C	302 ± 3	97 ± 3

From CCC1=CSC(C)=C(C)S1
C#CCC.CC(=S)C(C)=S	280 ± 3	228 ± 3
CC#CC.CCC(=S)C=S	280 ± 3	223 ± 3

From CB1SC2=C(C=C1C)NCC2
C=[NH+]C1=CC(C)=[B-](C)SC1=C	281 ± 9	187 ± 3

From C=C(N)B1[C@@H]2C[C@]12O
CC(=[NH2+])[B-]1=CCC1=O	88 ± 2	-40 ± 3
C=C[B-](=C=[OH+])C(=C)N	143 ± 2	108 ± 2
C=C(N)B=CCC=O	273 ± 3	10 ± 2
C=C(N)/[B-](C#[O+])=C/C	289 ± 2	-109 ± 2
C=C(N)[B-]12CC1C2=[OH+]	319 ± 9	-66 ± 3